Calculated reaction energies (gas phase, no zero-point energy; products apart; closed-shell steps only; from a machine-learned potential)

Reactions of C=C=NCC(C)C(C)(C)C=C
1. C=CC(C)(C)C(=C)C.CC#N; energy change -10.9 ± 0.8 kcal/mol
2. C=C1CCC(C)(C)C(C)C=N1; energy change -28.0 ± 0.8 kcal/mol
3. C=CC(C)(C)C=C.C=CN=C; energy change 19.6 ± 0.8 kcal/mol
4. C=C1C(C)=NCC(C)C1(C)C; energy change -35.9 ± 0.8 kcal/mol
5. C=C=N/C=C/C.C=CC(C)C; energy change 19.4 ± 0.8 kcal/mol

Reactions of C[C@H]1C(P)=C[C@@]2(S)S[C@@]12C
1. C[C@H]1C(P)=CC(=S)[C@@]1(C)S; energy change -5.7 ± 0.7 kcal/mol

Reactions of CC1CC(=S)C2=C1N2
1. CC1CC2=C(S2)C1=N; energy change -28.9 ± 0.6 kcal/mol

Reactions of C=C(C)CC1=CCC(C)O1
1. C#CC.C=C1CCC(C)O1; energy change 36.2 ± 0.4 kcal/mol
2. C=CCCC(=O)CC(=C)C; energy change 2.8 ± 0.4 kcal/mol
3. CC1=C[C@H]2O[C@@H](C)C[C@H]2C1; energy change -15.4 ± 0.4 kcal/mol
4. C.C=C(C)Cc1ccco1; energy change 5.4 ± 0.4 kcal/mol

Reactions of C=CN(O)C(O)O
1. C/C=N\O.O=CO; energy change -11.1 ± 0.5 kcal/mol
2. C=CNO.O=CO; energy change 3.4 ± 0.5 kcal/mol
3. C=CN(O)C=O.O; energy change -1.6 ± 0.5 kcal/mol

Reactions of CC(=S)[C@H]1[SiH2]O[C@H](C)[C@@H]1C
1. C=CC(C)O[SiH2]/C=C(\C)S; energy change 21.1 ± 0.7 kcal/mol
2. C/C(S)=C1/[SiH2]O[C@H](C)[C@@H]1C; energy change 4.6 ± 0.7 kcal/mol
3. C=C[C@H](C)[C@H]([SiH2]O)C(C)=S; energy change 10.5 ± 0.7 kcal/mol
4. CC(=O)[C@H](C)[C@H]([SiH3])C(C)=S; energy change 30.7 ± 0.7 kcal/mol
5. C/C=C(/C)C([SiH2]O)C(C)=S; energy change 6.6 ± 0.7 kcal/mol

Reactions of CC(=O)OCc1ccc(C#N)cc1
1. C=C1C=CC(C#N)=CC1OC(C)=O; energy change 30.6 ± 0.9 kcal/mol
2. C=C=O.N#Cc1ccc(CO)cc1; energy change 41.0 ± 0.9 kcal/mol
3. C[C@]1(O)OC=C2C=CC(C#N)=C[C@@H]21; energy change 35.6 ± 0.9 kcal/mol

Reactions of CC(=O)OCC(N)=O
1. CC(=O)OCC(=N)O; energy change 11.6 ± 0.6 kcal/mol
2. CC1(O)OC=C(N)O1; energy change 34.0 ± 0.6 kcal/mol
3. CC1(O)NC(=O)CO1; energy change 8.1 ± 0.6 kcal/mol
4. CC1(O)OCC(=N)O1; energy change 20.2 ± 0.6 kcal/mol
5. C=C1OCC(N)(O)O1; energy change 33.8 ± 0.6 kcal/mol
6. CC(=O)O/C=C(\N)O; energy change 25.6 ± 0.6 kcal/mol
7. CC(=O)NC(=O)CO; energy change 4.8 ± 0.6 kcal/mol
8. C=C(O)OCC(N)=O; energy change 26.2 ± 0.6 kcal/mol
9. C=C=O.NC(=O)CO; energy change 38.2 ± 0.6 kcal/mol
10. CC(=O)O.NC=C=O; energy change 41.3 ± 0.6 kcal/mol
11. COC(C)=O.N=C=O; energy change 16.1 ± 0.6 kcal/mol
12. C[C]O.NC(=O)C=O; energy change 82.5 ± 0.6 kcal/mol